Isomers by computed energy, eV (gas phase, electronic energies; best shapes found; machine-learned potential, ±0.03 eV)

isomer,energy
CN(C=O)NCC=N,0.00
C=NC(O)/N=C\CN,0.08
CN1NCC=NC1O,0.17
CNN/C=C\N=C\O,0.44
CNNC/C=N\C=O,0.60

isomer,energy
CC1=CCC(=O)C=C1N,0.00
CC1=CCC(=O)CC1=N,0.21
CC1=CCC(O)=CC1=N,0.30
CC(=O)C/C=C(/C)C#N,0.38
C=C1C(=N)C[C@]2(O)C[C@H]12,1.42
C=C1[C@H]2CC(=O)C[C@@]12N,1.64